Calculated reactions (electronic energies, gas phase; products apart)

O[C:1]1(C=[C:2]=S)CC[S:3]1>>O[C:1]1=C[C:2](=S)[S:3]CC1
broken C1–S3; formed C2–S3
Ea = 78 ± 2 kJ/mol, ΔE -144 ± 2 kJ/mol

S=C=C[C:2]1([OH:1])CC[S:3]1>>S=C=C[C:2](CC[SH:3])=[O:1]
broken O1–H4, C2–S3; formed S3–H4
Ea = 120 ± 2 kJ/mol, ΔE -58 ± 2 kJ/mol

O[C:1]1(C=[C:2]=S)C[CH2:3][S:4]1>>O/[C:1](=C/[CH:2]=S)C[CH:3]=[S:4]
broken C1–S4, C3–H5; formed C2–H5
Ea = 149 ± 9 kJ/mol, ΔE -25 ± 2 kJ/mol

C(=[CH:3][C:2]1([OH:1])CCS1)=[S:4]>>C(#[CH:3])[SH:4].C1C[C:2](=[O:1])S1
broken O1–H5, C2–C3; formed S4–H5
Ea = 164 ± 2 kJ/mol, ΔE +76 ± 2 kJ/mol

OC1([CH:1]=C=[S:2])CCS1>>OC1([C:1]#C[SH:2])CCS1
broken C1–H3; formed S2–H3
Ea = 255 ± 2 kJ/mol, ΔE +67 ± 2 kJ/mol

---

N[C:1]1=C[C:2]1(O)O>>N[C:1]C=[C:2](O)O
broken C1–C2
Ea = 79 ± 2 kJ/mol, ΔE -64 ± 2 kJ/mol

NC1=[CH:1][C:2]1(O)[OH:3]>>NC(=[CH2:1])[C:2](O)=[O:3]
broken C1–C2, O3–H4; formed C1–H4
Ea = 105 ± 2 kJ/mol, ΔE -237 ± 2 kJ/mol

NC1=C[C:1]1([OH:2])[OH:3]>>NC1=C[C:1]1=[O:3].[OH2:2]
broken C1–O2, O3–H4; formed O2–H4
Ea = 158 ± 2 kJ/mol, ΔE -12 ± 2 kJ/mol

N[C:1]1=C[C:2]1(O)[OH:3]>>N[C:1]1([OH:3])C=[C:2]1O
broken C2–O3; formed C1–O3
Ea = 220 ± 2 kJ/mol, ΔE +27 ± 2 kJ/mol

O[C:2]1([OH:3])C=C1[NH2:1]>>O[C:2]1=CC1=[NH:1].[OH2:3]
broken N1–H4, C2–O3; formed O3–H4
Ea = 225 ± 2 kJ/mol, ΔE +68 ± 2 kJ/mol

---

C=C1O[S:1][C:2](=O)[O:3][C:4]1=O>>C=C1O[S:1][C:4]1=O.O=[C:2]=[O:3]
broken S1–C2, O3–C4; formed S1–C4
Ea = 151 ± 3 kJ/mol, ΔE -17 ± 3 kJ/mol

O=[C:4]1C(=[CH2:1])OSC(=[O:2])[O:3]1>>O=[C:4]=C1OSC(=[O:3])[O:2][CH2:1]1
broken O3–C4; formed C1–O2
Ea = 265 ± 3 kJ/mol, ΔE +102 ± 3 kJ/mol

O=C1O[C:4](=[O:5])[S:3][O:2]C1=[CH2:1]>>O=C1O[C:4]2([CH2:1]C1=[O:2])[S:3][O:5]2
broken O2–S3; formed C1–C4, S3–O5
Ea = 304 ± 3 kJ/mol, ΔE +58 ± 3 kJ/mol